Calculated reactions, lowest barriers found (gas phase, electronic energies; relative to the pair in contact; products in contact; closed-shell steps only; machine-learned potential)

# C=C(C)CN.C=[N+]([O-])[O-]

| product | barrier (kJ/mol) | reaction energy (kJ/mol) |
|---|---|---|
| CC([O-])(CN)CCN=O | 109 ± 3 | -59 ± 3 |
| C=C([CH2-])CN.C[N+](=O)[O-] | 149 ± 3 | 114 ± 3 |
| C=C([CH2-])C.NC[N+](=O)[O-] | 256 ± 3 | 99 ± 3 |
| C=C(C)CNO.C=N[O-] | 275 ± 3 | 92 ± 3 |
| C=[C-]CN.CC[N+](=O)[O-] | 325 ± 3 | 195 ± 3 |
| C=[C-]C.C=[N+]([O-])OCN | 347 ± 3 | 259 ± 3 |

# C=[N+]([O-])[O-].O=C1C=CC(=O)C=C1

| product | barrier (kJ/mol) | reaction energy (kJ/mol) |
|---|---|---|
| O=C1C=CC([O-])(C[N+](=O)[O-])C=C1 | 13 ± 4 | -10 ± 4 |
| O=C1C=CC([O-])=CC1C[N+](=O)[O-] | 28 ± 4 | -51 ± 4 |
| C=N[O-].O=C1C=CC2(C=C1)OO2 | 250 ± 4 | 232 ± 4 |

# N.[N-]=C=NCCN

| product | barrier (kJ/mol) | reaction energy (kJ/mol) |
|---|---|---|
| N.N#CNC[CH-]N | 192 ± 2 | 183 ± 2 |

# CC=[NH2+].COC

| product | barrier (kJ/mol) | reaction energy (kJ/mol) |
|---|---|---|
| C/C=[NH+]/C.CO | 311 ± 2 | -39 ± 2 |

# O.[OH2+]CC1C=CCC1

| product | barrier (kJ/mol) | reaction energy (kJ/mol) |
|---|---|---|
| OC[C@@H]1CCC[C@@H]1[OH2+] | 73 ± 1 | -27 ± 1 |

# C=[N+]([O-])[O-].CC#CC=O

| product | barrier (kJ/mol) | reaction energy (kJ/mol) |
|---|---|---|
| CC#CC([O-])C[N+](=O)[O-] | 34 ± 3 | -2 ± 3 |
| C=[N+]([O-])OC(C)=C=C[O-] | 38 ± 3 | 26 ± 3 |